Calculated reactions, lowest barriers found (gas phase, no zero-point energy; products in contact; closed-shell steps only; machine-learned potential, ±0.3 kcal/mol)

reactant: CO/C=[S+]\C
product: C[O+](C)C=S
barrier: 64.6 kcal/mol
reaction energy: 34.6 kcal/mol

reactant: CO/C=[S+]\C
product: C=O.C=[S+]C
barrier: 67.7 kcal/mol
reaction energy: 22.3 kcal/mol

reactant: CO/C=[S+]\C
product: CO[C][SH+]C
barrier: 82.5 kcal/mol
reaction energy: 54.6 kcal/mol